Calculated reaction energies (electronic energies, gas phase; products apart; closed-shell steps only; ±0.6 kcal/mol)

CC([CH:3](Br)[S:2]C(F)=[CH2:1])=[NH:4]>>C/C(=[CH:3]/Br)[NH:4][CH2:1]C(F)=[S:2]
broken S2–C3; formed C1–N4
reaction energy -2.6 kcal/mol

C=C(F)SC(Br)C([CH3:1])=[NH:2]>>C=C(F)SC(Br)C(=[CH2:1])[NH2:2]
broken C1–H3; formed N2–H3
reaction energy 2.2 kcal/mol

CC(=N)C(Br)S[C:2](=[CH2:1])[F:3]>>CC(=N)C(Br)S[C:2]#[CH:1].[FH:3]
broken C1–H4, C2–F3; formed F3–H4
reaction energy 26.7 kcal/mol

C=C(F)S[CH:1](Br)[C:2](C)=[NH:3]>>C=C(F)S[CH2:1]Br.C[C:2]#[N:3]
broken C1–C2, N3–H4; formed C1–H4
reaction energy 5.2 kcal/mol


CC(N)/C(=N/[CH3:1])[S:2][CH3:3]>>CC(N)C(N=[CH2:1])=[S:2].[CH4:3]
broken C1–H4, S2–C3; formed C3–H4
reaction energy 15.6 kcal/mol

C/N=[C:1](/C(C)N)[S:2][CH3:3]>>C/N=[CH:1]/C(C)N.[S:2]=[CH2:3]
broken C1–S2, C3–H4; formed C1–H4
reaction energy 31.0 kcal/mol

CS/C(=N\[CH3:1])[CH:2](C)[NH2:3]>>CS/C(N=[CH2:1])=[CH:2]\C.[NH3:3]
broken C1–H4, C2–N3; formed N3–H4
reaction energy 20.8 kcal/mol

CC(N)/C(=[N:1]/C)[S:2][CH3:3]>>CC(N)C([N:1](C)[CH3:3])=[S:2]
broken S2–C3; formed N1–C3
reaction energy -5.4 kcal/mol


C[C@H](C=O)O[C@@](C=O)([NH2:1])[OH:2]>>C[C@H](C=O)O[C@@](C=O)([NH3+:1])[O-:2]
broken O2–H3; formed N1–H3
reaction energy 8.9 kcal/mol

C[C@@H](O[C@@](O)(C=O)[NH2:3])[CH:1]=[O:2]>>C[C@H]1O[C@@](O)(C=O)[NH:3][C@H:1]1[OH:2]
broken N3–H4; formed C1–N3, O2–H4
reaction energy -11.9 kcal/mol

C[C@@H](O[C@](N)(C=O)[OH:3])[CH:1]=[O:2]>>C[C@H]1O[C@](N)(C=O)[O:3][C@H:1]1[OH:2]
broken O3–H4; formed C1–O3, O2–H4
reaction energy -9.4 kcal/mol

C[C@H](C=O)[O:1][C@@:2](O)(C=O)[NH2:3]>>CC(C=O)[OH:1].O=C[C:2](O)=[NH:3]
broken O1–C2, N3–H4; formed O1–H4
reaction energy 6.7 kcal/mol

C[C@H](C=O)O[C@@:1](C=O)([NH2:2])[OH:3]>>CC(C=O)O[C:1](C=O)=[NH:2].[OH2:3]
broken C1–O3, N2–H4; formed O3–H4
reaction energy 8.4 kcal/mol

C[C@H](C=O)O[C@](O)([NH2:1])[CH:2]=[O:3]>>C[C@H](C=O)O[C@]1(O)[NH:1][C@@H:2]1[OH:3]
broken N1–H4; formed N1–C2, O3–H4
reaction energy 19.5 kcal/mol


CSc1c[c:1]([CH3:2])[n:3][o:4]1>>CSC(C=[C:1]=[N:3][CH3:2])=[O:4]
broken C1–C2, N3–O4; formed C2–N3
reaction energy -4.0 kcal/mol

CSc1cc([CH3:1])[n:2][o:3]1>>CSC(/C=C1/[CH2:1][NH:2]1)=[O:3]
broken C1–H4, N2–O3; formed C1–N2, N2–H4
reaction energy 10.9 kcal/mol

Cc1c[c:2](S[CH3:1])o[n:3]1>>CC1=C[C:2]2(O[NH:3]1)S[CH2:1]2
broken C1–H4; formed C1–C2, N3–H4
reaction energy 28.8 kcal/mol

Cc1c[c:3]([S:2][CH3:1])on1>>Cc1c[cH:3]on1.[CH2:1]=[S:2]
broken C1–H4, S2–C3; formed C3–H4
reaction energy 27.6 kcal/mol

CSc1o[n:2]c(C)[cH:1]1>>CSC1=[C:1]=C(C)[NH:2]O1
broken C1–H3; formed N2–H3
reaction energy 57.7 kcal/mol


N#C[C:1]1=C(Br)S[C:2][C:3]1=O>>N#C[C:1]1=C(Br)S[C:2]1=[C:3]=O
broken C1–C3; formed C1–C2
reaction energy -23.8 kcal/mol


CN[CH:3]([N:2]=C=[N:1]C)[OH:4]>>CN[CH:3]=[O:4].C[NH:1]C#[N:2]
broken N2–C3, O4–H5; formed N1–H5
reaction energy -7.1 kcal/mol

CN=C=[N:1][CH:2](NC)[OH:3]>>CN=C=[NH:1].CN[CH:2]=[O:3]
broken N1–C2, O3–H4; formed N1–H4
reaction energy -3.4 kcal/mol

CN=C=N[CH:1]([OH:2])[NH:3]C>>CN=C=N[CH:1]=[O:2].C[NH2:3]
broken C1–N3, O2–H4; formed N3–H4
reaction energy 10.6 kcal/mol